Calculated reaction energies (gas phase, electronic energies; products apart; from a machine-learned potential, ±0.03 eV)

From F[C@H]1N=N[C@@H]2C=CC[C@H]12
1. FC1=NN2[C@H]3[C@@H]1CC[C@H]32; energy change 0.62 eV
2. F[C@]12N=N[C@@H]3C[C@H]1C[C@@H]32; energy change 0.62 eV
3. C1=CC2N=NC=C2C1.F; energy change 0.86 eV  (loss of hydrogen fluoride)
4. C1=CC2=NN=CC2C1.F; energy change 0.52 eV  (loss of hydrogen fluoride)